Loss of hydrogen cyanide, calculated (electronic energies, gas phase; products apart; closed-shell steps only; machine-learned potential)

barrier, reaction energy in kcal/mol
C=C(CCCCC)SC=N → C#N.CCCCCC(C)=S: 33 ± 1, 6 ± 1
C=NC(O)(C#CO)CCC → C#N.CCCC(O)=C=CO: 38 ± 1, -8 ± 1
BNC(C#N)/C(=C\O)CC → BN/C=C(/C=O)CC.C#N: 40 ± 1, 8 ± 1
C=NCC(=C=CC)CN=C → C#N.C=NCC(=C)/C=C\C: 42 ± 1, -9 ± 1
C=NCC(=C=CC)CN=C → C#N.C=NCC(=C)/C=C/C: 43 ± 1, -13 ± 1
C=NOC1CC(=N)O1 → C#N.N=C1CC(O)O1: 55 ± 1, -26 ± 1
CC1(COC=N)CO1 → C#N.CC1(CO)CO1: 65 ± 1, 11 ± 1
CC[C@H](O)[C@H](F)CC=N → C#N.CC[C@H](O)[C@@H](C)F: 105 ± 2, 9 ± 1